Easiest calculated reactions found for N#CC1CS1, by partner (electronic energies, gas phase; relative to separate molecules; machine-learned potential, ±0.02 eV)

| partner | products | barrier (eV) | reaction energy (eV) |
|---|---|---|---|
| diazomethane | C1N=NN=C1C1CS1 | 0.72 | -0.70 |
| ethanol | CCOC(=N)C1CS1 | 2.16 | -0.73 |
| cyclopentadiene | C1=C[C@@H]2C[C@H]1C([C@H]1CS1)=N2 | 1.12 | -0.36 |
| 2-methoxybutadiene | C=C(OC)C(C)[S+]1C[C-]1C#N | 1.79 | +1.07 |
| silane | [SiH3]/N=C/C1CS1 | 2.23 | -1.02 |
| formic acid | N=C(OC=O)C1CS1 | 0.94 | -0.15 |
| formaldehyde oxide | C1N=C(C2CS2)OO1 | -0.16 | -2.51 |
| pyrrole | C1=C[C@H]2N[C@@H]1N=C2[C@@H]1CS1 | 1.49 | +0.83 |